Isomers, calculated energies in kcal/mol (gas phase, electronic energies; best shapes found; from a machine-learned potential)

isomer,energy
C/[O+]=C(\O)CS,0
COC(=O)[SH+]C,11 ± 1
C[OH+]C(=O)CS,20 ± 1
C[OH+]C1(O)CS1,38 ± 1

isomer,energy
OB(O)c1cccc(O)c1,0
O=C1C=CC=C(B(O)O)C1,18 ± 1
O=C1C=C(B(O)O)C=CC1,20 ± 1

isomer,energy
C=C=C/C(CC)=N/O,0
C=C=C/C(CC)=[NH+]\[O-],10 ± 1
CC#C/C(=C\C)NO,12 ± 1
CC#C/C(=C/C)NO,15 ± 1
CC#CC1(NO)CC1,23 ± 1
C=C=C=C(CC)NO,24 ± 1

isomer,energy
NCC1CC(=S)O1,0
NCC(=S)/C=C/O,1 ± 1
NCC(O)C=C=S,10 ± 1

isomer,energy
N#C[C@@H]1CC(=O)[C@H]1CN,0
O=C1CC=C2NCC1N2,29 ± 1
NCC1N=C=CCC1=O,39 ± 1
NCC1N=C=CC=C1O,48 ± 1

isomer,energy
O=C/C=C(/S)C(=O)C=S,0
O=C(C=S)C(S)=C=CO,20 ± 1
O=C1C(S)=C=COC1S,36 ± 1
[OH+]=C1C([S-])=C=COC1S,52 ± 2

isomer,energy
CCC(=S)CC(C)=O,0
CCC(=S)C(C)C=O,7 ± 1
C=C(CO)C(=S)CC,18 ± 1
CCC(=S)C1(C)CO1,25 ± 1

isomer,energy
C=NC(=O)CN(C)C,0
C=N/C(O)=C\N(C)C,12 ± 1
C=[NH+]/C([O-])=C/N(C)C,21 ± 1
C=[N+](C)C/C([O-])=N/C,26 ± 1

isomer,energy
CC/C(=C\CN)C(C)=S,0
C/C=C(/CCN)C(C)=S,2 ± 1
C/C=C1/[C@@H](CN)[C@@]1(C)S,21 ± 1

isomer,energy
O[C@@H]1C[C@](O)(S)CO1,0
O=CCC(O)(S)CO,2 ± 1
O/C=C/C(O)(S)CO,15 ± 1
OC[C@@]1(S)C[C@@H](O)O1,15 ± 1